Calculated reactions, lowest barriers found (gas phase, no zero-point energy; relative to separate molecules; products apart, ions in contact; closed-shell steps only; from a machine-learned potential)

**CC(F)C(=N)C#CC=O**

| product | reaction energy (kJ/mol) | barrier (kJ/mol) |
|---|---|---|
| CC(F)C1=NC1=C=CO | 157 ± 3 | 255 ± 9 |
| C=CC(=N)C#CC=O.F | 57 ± 3 | 265 ± 3 |
| C/C(F)=C(\N)C#CC=O | 5 ± 3 | 287 ± 3 |
| CC(F)C(N)=C=C=C=O | 26 ± 3 | 295 ± 3 |
| CC(F)C1=NC/1=C/C=O | 35 ± 3 | 376 ± 3 |
| C#CC=O.CC(F)C#N | 58 ± 3 | 397 ± 3 |
| NC1=C=C(C=O)CC1F | 38 ± 3 | 486 ± 3 |

**CO/C(Cl)=C/C(N)S**

| product | reaction energy (kJ/mol) | barrier (kJ/mol) |
|---|---|---|
| CO/C(Cl)=C/C([NH3+])[S-] | 81 ± 2 | 130 ± 2 |
| CO/C(Cl)=C/C=N.S | 59 ± 2 | 145 ± 2 |
| CO[C@H](Cl)[C@@H]1S[C@H]1N | -32 ± 2 | 275 ± 2 |

**CC(=N)C=C=O.C[C@H]1N[C@@]1(F)Br**

| product | reaction energy (kJ/mol) | barrier (kJ/mol) |
|---|---|---|
| C/C(=C/C#[O+])NC(C)C(=N)F.[Br-] | -158 ± 4 | 102 ± 4 |
| C/C(N)=C/C(=O)[C@]1(C)N[C@@]1(F)Br | -157 ± 4 | 139 ± 4 |
| CC(=N)CC(=O)N1[C@H](C)[C@]1(F)Br | -122 ± 4 | 212 ± 4 |

**C=CCC(=O)OC(=O)CCOC**

| product | reaction energy (kJ/mol) | barrier (kJ/mol) |
|---|---|---|
| C=CC=C=O.COCCC(=O)O | 87 ± 2 | 160 ± 2 |

**COC[C@](C)(O)[C@H](C)F**

| product | reaction energy (kJ/mol) | barrier (kJ/mol) |
|---|---|---|
| C=CC(C)(O)COC.F | 69 ± 3 | 252 ± 3 |
| C=C(COC)C(C)F.O | 74 ± 3 | 313 ± 3 |
| COC/C(C)=C(\C)F.O | 65 ± 3 | 324 ± 3 |
| C.COCC(=O)C(C)F | 59 ± 3 | 376 ± 3 |
| CCF.COCC(C)=O | 66 ± 3 | 402 ± 3 |
| CC(=O)C(C)F.COC | 64 ± 3 | 410 ± 3 |

**CC[C@H]1O[C@H](F)C[C@@H]1O**

| product | reaction energy (kJ/mol) | barrier (kJ/mol) |
|---|---|---|
| C/C=C/[C@@H](O)C[C@H](O)F | 44 ± 3 | 280 ± 3 |
| C/C=C\[C@@H](O)C[C@H](O)F | 53 ± 3 | 289 ± 3 |
| CC[C@@H]1C=C[C@@H](F)O1.O | 62 ± 3 | 303 ± 3 |
| CCC1=CCC(F)O1.O | 44 ± 3 | 320 ± 3 |
| CC[C@@H](O)[C@@H](O)/C=C\F | 88 ± 3 | 365 ± 3 |
| CCCC(O)CC(=O)F | -44 ± 3 | 365 ± 9 |
| CC[C@H](C=O)O[C@@H](C)F | 40 ± 3 | 372 ± 3 |
| CC[C@@H](O)[C@@H](O)/C=C/F | 88 ± 3 | 376 ± 3 |

**NC=C=NC(O)NO**

| product | reaction energy (kJ/mol) | barrier (kJ/mol) |
|---|---|---|
| N#CCN.O=CNO | -106 ± 2 | 94 ± 2 |
| N#CCN.O/C=N\O | -102 ± 2 | 106 ± 2 |
| N=C=CN.O=CNO | 15 ± 2 | 179 ± 2 |
| NCC1=NC(O)NO1 | -149 ± 2 | 198 ± 2 |
| NC=C=N/C=N/O.O | 27 ± 2 | 254 ± 2 |

**O=C(C[SiH3])OC(=O)CCc1ccccc1**

| product | reaction energy (kJ/mol) | barrier (kJ/mol) |
|---|---|---|
| C=[SiH2].O=COC(=O)CCc1ccccc1 | 207 ± 4 | 326 ± 4 |

**CNN(CO)C(=O)O**

| product | reaction energy (kJ/mol) | barrier (kJ/mol) |
|---|---|---|
| C=O.CNN=C(O)O | 136 ± 2 | 152 ± 2 |
| CNNCO.O=C=O | 13 ± 2 | 170 ± 2 |
| C=N.OCN=C(O)O | 59 ± 2 | 245 ± 2 |
| C=O.CNNC(=O)O | 78 ± 2 | 258 ± 2 |
| CNN1COC1(O)O | 126 ± 2 | 271 ± 2 |
| C=NNC.O=C(O)O | 52 ± 2 | 283 ± 2 |
| CNN1COC1=O.O | 114 ± 2 | 292 ± 2 |

**N#CCC(=O)OC(=O)CO**

| product | reaction energy (kJ/mol) | barrier (kJ/mol) |
|---|---|---|
| N#CC=C=O.O=C(O)CO | 91 ± 3 | 148 ± 3 |
| N#CCC1(O)OCC(=O)O1 | -28 ± 3 | 159 ± 3 |
| N#CCC(=O)O.O=C=CO | 160 ± 3 | 184 ± 3 |
| N#CCC(=O)OCC(=O)O | -50 ± 3 | 194 ± 3 |
| N#C/C=C(/O)OC(=O)CO | 47 ± 3 | 285 ± 3 |

**C[C@](N)(C=C=O)[C@@]1(C)CN1**

| product | reaction energy (kJ/mol) | barrier (kJ/mol) |
|---|---|---|
| C=C=O.CC(=N)C1(C)CN1 | 60 ± 3 | 247 ± 3 |
| C/N=C(/C)C(C)(N)C=C=O | -11 ± 3 | 285 ± 3 |
| C[C@](N)(C=C=O)[C@@]1(C)[CH-][NH2+]1 | 197 ± 3 | 315 ± 3 |

**O=C(Cc1ccccc1)OC(=O)CC(F)F**

| product | reaction energy (kJ/mol) | barrier (kJ/mol) |
|---|---|---|
| O=C(O)Cc1ccccc1.O=C=CC(F)F | 110 ± 5 | 162 ± 5 |